Calculated reaction energies (gas phase, no zero-point energy; products apart; closed-shell steps only; ±0.6 kcal/mol)

{"reactant": "C=C(F)C(C)(S)ON", "reactions_kcal_mol": [{"product": "C=C(F)C(C)=S.NO", "reaction_energy": 12}, {"product": "C=C(F)C(=C)ON.S", "reaction_energy": 17, "type": "loss of hydrogen sulfide"}, {"product": "C[C@]1(F)S[C@@]1(C)ON", "reaction_energy": -5}]}